Easiest reactions found, calculated (gas phase, no zero-point energy; products apart; from a machine-learned potential)

# CON(S)C(C)(C)C

| product | barrier (kcal/mol) | reaction energy (kcal/mol) |
|---|---|---|
| CC(C)(C)N=S.CO | 36.1 ± 0.6 | -2.9 ± 2.1 |
| CC(C)(C)N(S)CO | 76.7 ± 2.1 | -36.6 ± 0.6 |